Substituent effects on [R]C1=CC(=O)OC1=O with hydrogen sulfide (addition), computed (electronic energies, gas phase; relative to separate molecules; lowest routes found; from a machine-learned potential)

R = carboxy: O=C1C=C(C(=O)O)C(=O)O1.S → O=C1CC(S)(C(=O)O)C(=O)O1

barrier, kJ/mol
O=C1C=C(C2CC2)C(=O)O1.S → O=C1CC(S)(C2CC2)C(=O)O1: 199 ± 9
O=C1C=C(CCl)C(=O)O1.S → O=C1CC(S)(CCl)C(=O)O1: 207 ± 9
O=C1C=C([SiH3])C(=O)O1.S → O=C1CC([SiH3])(S)C(=O)O1: 209 ± 3
C[Si](C)(C)C1=CC(=O)OC1=O.S → C[Si](C)(C)C1(S)CC(=O)OC1=O: 212 ± 4
O=C1C=C(C2CO2)C(=O)O1.S → O=C1C[C@@](S)([C@@H]2CO2)C(=O)O1: 214 ± 3
O=C1C=CC(=O)O1.S → O=C1CC(S)C(=O)O1: 218 ± 3
N#CCC1=CC(=O)OC1=O.S → N#CCC1(S)CC(=O)OC1=O: 219 ± 3
O=C1C=C(C(=O)O)C(=O)O1.S → O=C1CC(S)(C(=O)O)C(=O)O1: 229 ± 3